Lowest calculated barriers found (gas phase, electronic energies; reactants and products apart; from a machine-learned potential)

**ClC1(Br)CNO1**
* Br.ClC1=CNO1, ΔE 99 ± 2 kJ/mol; barrier 145 ± 2 kJ/mol  (loss of hydrogen bromide)
* BrC1=CNO1.Cl, ΔE 96 ± 2 kJ/mol; barrier 167 ± 2 kJ/mol  (loss of hydrogen chloride)
* C=N.O=C(Cl)Br, ΔE -149 ± 2 kJ/mol; barrier 267 ± 9 kJ/mol  (retro-[2+2] cycloaddition)
**CC[SiH2]CCl.C[C@@H]1S[C@]1(C)O**
* CC[Si@H](CCl)S[C@@H](C)[C@@H](C)O, ΔE -176 ± 3 kJ/mol; barrier 153 ± 3 kJ/mol
* C[C@H](S)[C@@](C)(O)[C@@H](C)[SiH2]CCl, ΔE -62 ± 3 kJ/mol; barrier 233 ± 3 kJ/mol
**C=CC(N=O)(SC)P(C)O**
* C=C/C(SC)=[N+](\O)P(C)[O-], ΔE -73 ± 3 kJ/mol; barrier 53 ± 3 kJ/mol
* C/C=C(\N=O)SC.CP=O, ΔE 91 ± 3 kJ/mol; barrier 110 ± 3 kJ/mol
* C=C/C(=N\O)SC.C=PO, ΔE 28 ± 3 kJ/mol; barrier 113 ± 3 kJ/mol